Isomers by computed energy, kcal/mol (gas phase, electronic energies; best shapes found; from a machine-learned potential, ±0.6 kcal/mol)

C=CC/C(=C\CC#N)CSC  0
C=C/C=C(\CSC)C(C)=C=N  17
CS/C=C1\CCCC12CC2=N  18
C=CC/C(=C/SC)C1=C(N)C1  43
C=CC/C(CSC)=C1\CC1=N  43
CSC[C@@]1(C2=CC2=N)C[C@@H]1C  48

CC#CC(C)C=O  0
CC#C/C=C/OC  15
CC=C=CC1CO1  24
C=C=C=CCOC  33

CC1=C(S)[C@@H](N)O[C@H]1OO  0
C[C@@H]1C(=S)[C@@H](N)O[C@H]1OO  3
C[C@H]1[C@H](OO)OC(=[NH2+])[C@@H]1[S-]  10
C[C@H](C(=S)C=N)[C@@H](O)OO  10

C=C(C)CC(=O)F  0
C=C(C)C(=O)CF  18
C=C(C)/C(O)=C\F  29
CC1=C(CF)OC1  44
C=C1CC1(O)CF  49

CCCC1COCO1  0
CCC(C=O)COC  5
CC/C=C/OCOC  17

C=CO[Si](C)(C)CC  0
C[Si]1(C)CCCOC1  22
C=COC[Si](C)(C)C  33